Calculated relative energies of isomers, kJ/mol (gas phase, electronic energies; best shapes found; ±2 kJ/mol)

| isomer | energy |
|---|---|
| CC#CC1=CCNCC1 | 0 |
| C=C=C=C1CCNCC1 | 47 |
| C=C/C(C#CC)=C\CN | 57 |
| C=NC/C=C(\C)C#CC | 73 |

| isomer | energy |
|---|---|
| C[C@]12NC[C@H](O1)[C@@](N)(Cl)O2 | 0 |
| C=C1NC[C@H](O)[C@@](N)(Cl)O1 | 40 |
| CC1=[NH+]C[C@H]([O-])[C@@](N)(Cl)O1 | 123 |

| isomer | energy |
|---|---|
| O=C1CC(Cl)=CS1 | 0 |
| O=C1CC(Cl)=C1S | 105 |
| O=C1C=C(Cl)C1S | 124 |
| O=C1CC(=S)C1Cl | 131 |
| O=C1C[C@]2(Cl)S[C@H]12 | 133 |
| OC1=C2SC2(Cl)C1 | 365 |

| isomer | energy |
|---|---|
| CC1CC(=N)OC1=O | 0 |
| CC(C)C(=O)N=C=O | 1 |
| CC(C)C(=O)OC#N | 96 |